Calculated reactions, lowest barriers found (gas phase, no zero-point energy; products in contact; ±4 kJ/mol)

# CC(N)([O-])Cc1ccc(F)cc1

| product | barrier (kJ/mol) | reaction energy (kJ/mol) | kind |
|---|---|---|---|
| CC(N)(O)Cc1[c-]cc(F)cc1 | 58 | +54 | [1,5] hydrogen shift |
| CC(N)=O.[CH2-]c1ccc(F)cc1 | 79 | +1 | dissociation |
| C.N=C([O-])Cc1ccc(F)cc1 | 150 | -63 | loss of methane |
| CC(N)(O)[CH-]c1ccc(F)cc1 | 154 | +53 | [1,3] hydrogen shift |
| [CH2-]C(N)(O)Cc1ccc(F)cc1 | 181 | +125 | [1,3] hydrogen shift |
| C=C(C)N.[O-]c1ccc(F)cc1 | 222 | -28 |  |